Addition, calculated barrier and reaction energy (gas phase, electronic energies; relative to separate molecules; closed-shell steps only; from a machine-learned potential)

barrier, reaction energy in kJ/mol
C1=C2NSOC12.C1OCC2=C1N2>>C1OC[C@]2([C@@H]3C4=NSO[C@@H]43)N[C@H]12  -9 ± 4  -433 ± 4
CC(Cl)C=O.O=[O+][O-]>>CC(Cl)C(=O)OOO  77 ± 9  -261 ± 4
C=P.CC(Cl)c1cccs1>>CPC1C=CS/C1=C(/C)Cl  88 ± 3  -62 ± 3
O=[O+][O-].OCCCl>>OOOC(O)CCl  91 ± 9  -213 ± 2
C=P.SCCCl>>CPSCCCl  120 ± 2  -166 ± 2
C=C1C(C)N1N.N=C1CCON1>>C[C@H]1[C@@H](CNC2=NOCC2)N1N  136 ± 4  -157 ± 4
CC(=O)O.CC(S)Cl>>CC(Cl)SC(C)(O)O  146 ± 2  15 ± 2
CCO.COC(=O)C(C)Cl>>CCO[C@](O)(OC)[C@H](C)Cl  168 ± 3  0 ± 3
C1C[C@H]2OC[C@@H]12.C=CC(=C)C=S>>C/C=C(/C=S)C[C@@]12CC[C@@H]1CO2  204 ± 4  -140 ± 4
C1=CCC=C1.ClCCc1ccncc1>>ClCCc1ccncc1C1C=CCC1  216 ± 4  -84 ± 4
BO.CC(Cl)c1ccco1>>BO[C@H]1C=C[C@H]([C@@H](C)Cl)O1  224 ± 3  -2 ± 3
BO.CC(Cl)c1ccco1>>BO[C@]1([C@H](C)Cl)C=CCO1  229 ± 3  -1 ± 3
CCCl.O=P(O)(O)O>>CC(Cl)P(O)(O)(O)O  247 ± 2  87 ± 2
COC(=O)CCCl.c1ccoc1>>COC(=O)[C@H](CCl)[C@@H]1C=CCO1  253 ± 4  -18 ± 4
CC(Cl)c1ccc(C#N)cc1.O>>C[C@H](Cl)[C@H]1C=CC(C#N)=C[C@@H]1O  304 ± 4  94 ± 4